Computed activation energies (gas phase, no zero-point energy; closed-shell steps only; from a machine-learned potential)

Start: CCCN1CCOC1
* C1COCN1.C=CC, barrier 314 ± 2 kJ/mol
* CCCN(C=O)CC, barrier 354 ± 9 kJ/mol
* C1CCOCCNC1, barrier 425 ± 2 kJ/mol